[1,3] shift of a group, calculated (gas phase, electronic energies; closed-shell steps only)

barrier in kcal/mol
CC(=O)N/C=C(\O)CC(F)(F)F | CC(=O)C(O)(C=N)CC(F)(F)F | 91 ± 1
CC(=C=O)C(CN)C(C)C | C/C(=C\C(C)C)C(=O)CN | 78 ± 1
C[Si](C)(O)C=C=O | CC(=O)/C=[Si](\C)O | 54 ± 1
CC(Cl)C#CC(O)=S | CC(Cl)C(O)=C=C=S | 72 ± 1
FC1C=C(CBr)OCC1 | FC1(CBr)C=CCCO1 | 57 ± 1
C#CCB(C)O | C=C=CB(C)O | 31 ± 1
C#CC(F)(Cl)C=C=C=O | C#C/C(F)=C\C(Cl)=C=O | 46 ± 2
CON1/C(=C(/O)F)C1S | CO[C@@](O)(F)C1=N[C@H]1S | 35 ± 2
C=CC1=C(F)C1OC | C=CC1(OC)C=C1F | 61 ± 1
C/C=C1\N[C@@H]2CC(=O)[C@H]12 | C[C@H]1C(=O)C[C@@H]2C=C1N2 | 59 ± 1
CC#C[C@@]12CC[C@@H]1C=C(F)O2 | CC#C[C@@]12CC[C@@H]1[C@@H]2C(=O)F | 42 ± 2
CC=C=C(C)OCC | C/C=C(/CC)C(C)=O | 70 ± 2
CC1(C)C=C(CO)CN1 | C=C1CNC(C)(C)C1O | 67 ± 1
ON1C=CC1 | OC1C=NC1 | 51 ± 2
C/C=C(\O)CSC | C=C(O)C(C)SC | 64 ± 2